Isomers, calculated energies in kcal/mol (gas phase, no zero-point energy; best shapes found; ±0.5 kcal/mol)

C=P(C)(Cl)OCCC  0.0
COCC(C)P(C)Cl  0.9
CCCOCP(C)Cl  1.6

N/C=N/C(N)CO  0.0
N=CNC(N)CO  0.7
N[C@H]1CO[C@@H](N)N1  0.8